Calculated reactions (gas phase, no zero-point energy; relative to separate molecules; ±3 kJ/mol)

reaction, barrier (kJ/mol)
C#CCBr.C1=CCC=C1>>BrCC1=C[C@@H]2C=C[C@H]1C2  80
C#CCBr.C1=CCC=C1>>C=C(CBr)C1C=CC=C1  133